Computed barriers and reaction energies (electronic energies, gas phase; relative to separate molecules; ±0.8 kcal/mol)

reactant: O=N[C@]1(Cl)O[C@H:1]2[NH:2][N:3]2S1
product: O=NC1(Cl)O[C:1](=[NH:2])[NH:3]S1
bonds: broken C1-H4, N2-N3; formed N3-H4
barrier: 32 kcal/mol
reaction energy: -45 kcal/mol

reactant: O=N[C@]1(Cl)O[C@H:1]2N[N:2]2S1
product: O=NC1(Cl)O[CH-:1][NH+]=[N:2]S1
bonds: broken C1-N2
barrier: 35 kcal/mol
reaction energy: -5 kcal/mol

* * *

reactant: B[C:1]1(O)C[NH:2]1.CC(C)(CS)[PH2:3]
product: B[CH:1](O)C[NH:2][PH:3]C(C)(C)CS
bonds: broken C1-N2, P3-H4; formed C1-H4, N2-P3
barrier: 39 kcal/mol
reaction energy: -31 kcal/mol

* * *

reactant: N#CN/[CH:3]=C/[OH:4].NN1C[C:1]1=[S:2]
product: N#CN[C@@H:3](C=[O:4])[S:2][C@@H:1]1CN1N
bonds: broken O4-H5; formed C1-H5, S2-C3
barrier: 21 kcal/mol
reaction energy: -31 kcal/mol

reactant: N#C[NH:3]/C=[CH:4]/O.NN1C[C:1]1=[S:2]
product: N#C/[N:3]=C\[C@H:4](O)[C@@:1]1([SH:2])CN1N
bonds: broken N3-H5; formed C1-C4, S2-H5
barrier: 21 kcal/mol
reaction energy: -28 kcal/mol